Computed activation energies (electronic energies, gas phase; relative to separate molecules; closed-shell steps only; machine-learned potential, ±0.8 kcal/mol)

{
  "reactant": "C=C1CN(O)N1.O=CSC#CF",
  "reactions_kcal_mol": [
    {
      "product": "O=CS/C(=C\\F)CC1=NN(O)C1",
      "barrier": 30,
      "type": "addition"
    },
    {
      "product": "C=C1CN[NH+]1/C(SC=O)=C(\\[O-])F",
      "barrier": 31
    },
    {
      "product": "OC(CC1=CN(O)N1)SC#CF",
      "barrier": 34,
      "type": "addition"
    },
    {
      "product": "C=C1CN(O)N1C(O)SC#CF",
      "barrier": 41,
      "type": "addition"
    }
  ]
}

* * *

{
  "reactant": "C[C@H]1C=C[C@H](C2CC2)C=C1",
  "reactions_kcal_mol": [
    {
      "product": "C[C@@H]1[C@H]2C=C(C3CC3)C[C@@H]12",
      "barrier": 66
    }
  ]
}